Loss of ethane, calculated (gas phase, no zero-point energy; products apart; closed-shell steps only)

(barrier, reaction energy; kcal/mol)
CC/C(=N\O)C(C)(C)CC>>CC.CCC(C)(C)C#[N+][O-]  77.0 ± 0.7  30.8 ± 0.7
C/C=C(/N)CC>>CC.CC=C=N  112.5 ± 0.4  28.2 ± 0.4
C=CC(P)(CC)B(N)N>>C=CC(=P)B(N)N.CC  85.5 ± 0.7  13.7 ± 0.6
CCC1(N)C=NCO1>>CC.N=C1C=NCO1  88.0 ± 2.1  11.8 ± 0.6
CCC(C)(S)N(N)CN>>CC.CC(=S)N(N)CN  69.1 ± 0.6  -1.1 ± 0.6
CCC(CC)PC>>CC.CC/C=P\C  91.5 ± 0.5  20.5 ± 0.5